Calculated reactions (gas phase, no zero-point energy)

{
  "reactant": "BC(O)C(=C)C=N",
  "reactions_kcal_mol": [
    {
      "product": "C=C([BH2-]C=[OH+])C=N",
      "barrier": 12.2,
      "error": 0.5,
      "type": "[1,2] shift of a group"
    },
    {
      "product": "C=C1C=NBC1O.[H][H]",
      "barrier": 24.6,
      "error": 0.5,
      "type": "loss of hydrogen"
    },
    {
      "product": "BN=CC(=C)CO",
      "barrier": 45.8,
      "error": 0.5
    },
    {
      "product": "B/C(C)=C/O.C#N",
      "barrier": 68.6,
      "error": 2.1,
      "type": "loss of hydrogen cyanide"
    },
    {
      "product": "B[C@H]1O[C@]1(C)C=N",
      "barrier": 74.1,
      "error": 0.5
    },
    {
      "product": "[NH2+]=CC12C[BH-]1C2O",
      "barrier": 78.2,
      "error": 0.5
    }
  ]
}